Isomers, calculated energies in kcal/mol (gas phase, electronic energies; best shapes found)

| isomer | energy |
|---|---|
| CC1(C(=O)F)CCCC1 | 0.0 |
| C=CC(C)(CC)C(=O)F | 17.6 ± 0.6 |
| CC[C@]1(C(=O)F)C[C@H]1C | 19.3 ± 0.6 |
| C=CC(C)(C=O)CCF | 37.5 ± 0.6 |
| C=C[C@]1(CC)O[C@@]1(C)F | 43.5 ± 0.6 |

| isomer | energy |
|---|---|
| C#CCC/N=C(\C)CC | 0.0 |
| C=C=CC/N=C(\C)CC | 0.1 ± 0.6 |
| C#C[C@H]1CN1[C@H](C)CC | 17.9 ± 0.6 |

| isomer | energy |
|---|---|
| CC1=C(S)CSC1C | 0.0 |
| CSC(C)C(C)=C=S | 22.2 ± 0.6 |
| CS[C@H]1C[C@@]1(C)C=S | 26.4 ± 0.6 |
| CSC1(C)C(C)=C1S | 47.9 ± 0.6 |

| isomer | energy |
|---|---|
| C1OC2(CSSC2)[SiH2][SiH2]1 | 0.0 |
| OC[SiH2][SiH2]/C(C=S)=C/S | 14.7 ± 0.6 |
| S[C@H]1SC[C@@]12OC[SiH2][SiH2]2 | 14.9 ± 0.6 |
| O=C[SiH2][SiH2]/C(=C\S)CS | 15.7 ± 0.7 |
| OC[SiH2][SiH2]/C(C=S)=C\S | 16.3 ± 0.6 |
| S=CC1(CS)OC[SiH2][SiH2]1 | 17.0 ± 0.6 |
| OC[SiH2][SiH2]C(=C=S)CS | 17.9 ± 0.6 |

| isomer | energy |
|---|---|
| CC1=NC(F)=CC1=C=O | 0.0 |
| CC1=NC(F)=C=C=C1O | 46.0 ± 2.1 |
| C#C/C(F)=N\C(C)=C=O | 49.1 ± 2.1 |
| CC1=NC(F)=C=CC1=O | 49.1 ± 2.1 |
| CC1N=C(F)C#CC1=O | 54.2 ± 2.2 |

| isomer | energy |
|---|---|
| NP1C=CCOC1 | 0.0 |
| C=CCP(N)C=O | 0.3 ± 0.5 |
| C1CC2NP2CO1 | 13.5 ± 0.5 |
| COC/C=C\P=N | 24.7 ± 0.5 |
| C=CCOCP=N | 29.2 ± 0.5 |